Calculated relative energies of isomers, kJ/mol (gas phase, no zero-point energy; best shapes found; ±3 kJ/mol)

COCC1CN=NN1  0
CO/C=C/CNN=N  65
COCC/C=N\N=N  83

---

C=CN1CCN=N1  0
C=CNCC=[N+]=[N-]  43
C1CN2C3CN1N32  151

---

C[C@@H]1[C@@H](O)C[Si@@H]2CCC(=O)[C@@H]12  0
C=CC(=O)[C@@H]1[SiH2]C[C@H](O)[C@H]1C  18
C=CC(=O)C(CC)[SiH2]CC=O  45

---

NC(=O)Cc1cccs1  0
N=C(O)Cc1cccs1  47
O[C@@H]1N[C@@H]1c1cccs1  170
OC1=NC2(C=CCS2)C1  177

---

CN(N)[C@@]12C[C@H]3[C@@H]1P32  0
C=C(C1=[PH]=C1)N(C)N  21
CN(N)C1=C2PC2C1  110

---

NC(=O)Cc1ccncc1  0
N=C(O)Cc1ccncc1  46
N=C1CC2=CC=NCC2O1  159